Easiest reactions found, calculated (gas phase, electronic energies; products apart, ions in contact; closed-shell steps only)

From C1=CC(c2ccco2)C=CN1
  c1ccncc1.c1ccoc1   activation energy 60 ± 1 kcal/mol, reaction energy -4 ± 1 kcal/mol
  C1=NC[C@@H]2[C@H]1[C@@H]2c1ccco1   activation energy 70 ± 1 kcal/mol, reaction energy 11 ± 1 kcal/mol
  C1=[NH+][CH-]CC(c2ccco2)=C1   activation energy 73 ± 2 kcal/mol, reaction energy 18 ± 1 kcal/mol  ([1,2] hydrogen shift)

From OCCC1C=CNC=C1
  C1=C[C@@H]2CCO[C@@H](C2)N1   activation energy 57 ± 1 kcal/mol, reaction energy -11 ± 1 kcal/mol
  C1=C[C@@H]2CCO[C@@H]2CN1   activation energy 65 ± 1 kcal/mol, reaction energy -5 ± 1 kcal/mol
  C=CC1C=CNC=C1.O   activation energy 71 ± 1 kcal/mol, reaction energy 13 ± 1 kcal/mol  (loss of water)
  OCC[C@@H]1[C@@H]2C=NC[C@@H]21   activation energy 74 ± 1 kcal/mol, reaction energy 12 ± 1 kcal/mol
  CCO.c1ccncc1   activation energy 79 ± 1 kcal/mol, reaction energy -7 ± 1 kcal/mol  (loss of ethanol)
  C#C.N=C/C=C\CCO   activation energy 86 ± 1 kcal/mol, reaction energy 56 ± 1 kcal/mol  (retro-[4+2] cycloaddition)
  C=O.CC1C=CNC=C1   activation energy 94 ± 1 kcal/mol, reaction energy 19 ± 1 kcal/mol  (loss of formaldehyde)
  O[C@@H]1C[C@@H]2C=CN[C@H]1C2   activation energy 107 ± 1 kcal/mol, reaction energy -11 ± 1 kcal/mol

From FC(F)(F)OC1C=CNC=C1
  [O-]C(F)(F)F.c1cc[nH+]cc1   activation energy 9 ± 1 kcal/mol, reaction energy 8 ± 1 kcal/mol  (dissociation)
  FC(F)(F)O[C@@H]1[C@@H]2C=NC[C@@H]21   activation energy 71 ± 1 kcal/mol, reaction energy 18 ± 1 kcal/mol
  FC(F)(F)OC1=CC=[NH+][CH-]C1   activation energy 90 ± 2 kcal/mol, reaction energy 31 ± 1 kcal/mol  ([1,2] hydrogen shift)

From CC#CC1C=CNC=C1
  CC#C[C@@H]1[C@H]2C=NC[C@@H]12   activation energy 73 ± 1 kcal/mol, reaction energy 8 ± 1 kcal/mol
  C#C.CC#C/C=C/C=N   activation energy 77 ± 1 kcal/mol, reaction energy 52 ± 1 kcal/mol  (retro-[4+2] cycloaddition)